Calculated reaction energies (electronic energies, gas phase; reactants and products apart; closed-shell steps only; from a machine-learned potential)

CO/C(C(=N)[CH3:2])=[N:1]\C → CO/C(C([NH-])=[CH2:2])=[NH+:1]\C ([1,4] hydrogen shift): broken C2-H3; formed N1-H3; ΔE +32.4 ± 0.6 kcal/mol

CC(=N)/C(=N/[CH3:1])[O:2][CH3:3] → CC(=N)C(N=[CH2:1])=[O:2].[CH4:3] (loss of methane): broken C1-H4, O2-C3; formed C3-H4; ΔE +1.1 ± 0.6 kcal/mol

CO/[C:2](C(C)=[NH:3])=[N:1]\C → CO[C:2]1([NH:1]C)C(C)=[N:3]1 (rearrangement): broken N3-H4; formed N1-H4, C2-N3; ΔE +26.4 ± 0.6 kcal/mol

C/N=C(\OC)[C:1]([CH3:2])=[NH:3] → C/N=C(\OC)[C:1]#[N:3].[CH4:2] (loss of methane): broken C1-C2, N3-H4; formed C2-H4; ΔE +8.6 ± 0.6 kcal/mol

C[C@H]1[C@@H](N)[N:1](N)[C@@:2]1(N)[OH:3] → C[C@@H]([C@@H](N)[NH:1]N)[C:2](N)=[O:3] (rearrangement): broken N1-C2, O3-H4; formed N1-H4; ΔE -17.2 ± 0.6 kcal/mol

C[C@H:1]1[C@@H:2](N)[N:3](N)[C@@:4]1(N)O → C/[CH:1]=[CH:2]\N.N/[N:3]=[C:4](/N)O (retro-[2+2] cycloaddition): broken C1-C4, C2-N3; ΔE +5.0 ± 0.6 kcal/mol

C[C@H:1]1[C@@H](N)N(N)[C@@:2]1(N)[OH:3] → C[CH2:1]C(N)N(N)[C:2](N)=[O:3] (rearrangement): broken C1-C2, O3-H4; formed C1-H4; ΔE -23.8 ± 0.6 kcal/mol

CO[C:1](OCC=O)=[O:2].C[P:3](C)[CH3:4] → CO[C:1](OCC=O)([O:2][P:3](C)C)[CH3:4] (two become one): broken P3-C4; formed C1-C4, O2-P3; ΔE -2.8 ± 0.8 kcal/mol

COC(=O)OCC=O.C[P:2](C)[CH3:1] → COC(=O)OCC=O.C[PH:2](C)=[CH2:1] (hydrogen shift, carried by another molecule): broken C1-H3; formed P2-H3; ΔE +37.9 ± 0.8 kcal/mol

CC(=O)C1=C[CH:1](C=S)[O:2]1 → CC(=O)C(/C=[CH:1]\C=S)=[O:2] (ring opening): broken C1-O2; ΔE -26.5 ± 0.7 kcal/mol

CC(=O)C1=C[CH:1](C=S)[O:2]1 → CC(=O)C(/C=[CH:1]/C=S)=[O:2] (ring opening): broken C1-O2; ΔE -28.6 ± 0.6 kcal/mol

CC(=O)C1=[CH:1]C([CH:2]=S)O1 → C/C([O-])=C1/OC([C:2]#[S+])[CH2:1]1 ([1,3] hydrogen shift): broken C2-H3; formed C1-H3; ΔE +42.7 ± 2.1 kcal/mol

CO[C:1](OCCCl)=[O:2].C[BH:3]C → CO[CH:1](OCCCl)[O:2][B:3](C)C (addition): broken B3-H4; formed C1-H4, O2-B3; ΔE -31.3 ± 0.8 kcal/mol

C[BH:3]C.C[O:2][C:1](=O)OCCCl → C[O:2][B:3](C)C.O=[CH:1]OCCCl (exchange): broken C1-O2, B3-H4; formed C1-H4, O2-B3; ΔE -32.1 ± 0.8 kcal/mol

C[BH:4][CH3:3].C[O:2][C:1](=O)OCCCl → C[O:2][BH:4]C.O=[C:1](OCCCl)[CH3:3] (exchange): broken C1-O2, C3-B4; formed C1-C3, O2-B4; ΔE -29.2 ± 0.8 kcal/mol

C=CC(=C)/[N:1]=C/[SH:2] → C=CC(=C)[NH:1]C=[S:2] ([1,3] hydrogen shift): broken S2-H3; formed N1-H3; ΔE -9.4 ± 0.5 kcal/mol

C=CC(/N=[CH:2]/S)=[CH2:1] → C=CC1=N[CH:2](S)[CH2:1]1 (ring closure (ring of 4)): formed C1-C2; ΔE +5.8 ± 0.5 kcal/mol

S/C=N/C(C=[CH2:1])=[CH2:2] → S/C=N/C1=C[CH2:1][CH2:2]1 (ring closure (ring of 4)): formed C1-C2; ΔE +7.7 ± 0.5 kcal/mol

C=[C:2](C=[CH2:1])/[N:3]=[CH:4]/S → C=[C:2]=C[CH3:1].S[C:4]#[N:3] (fragmentation): broken C2-N3, C4-H5; formed C1-H5; ΔE +23.1 ± 0.5 kcal/mol

NC(=[CH2:1])[CH:2](CCl)[O:3][CH3:4] → N/C([CH3:1])=[CH:2]\CCl.[O:3]=[CH2:4] (loss of formaldehyde): broken C2-O3, C4-H5; formed C1-H5; ΔE +8.3 ± 0.6 kcal/mol

NC(=[CH2:1])[CH:2](CCl)[O:3][CH3:4] → N/C([CH3:1])=[CH:2]/CCl.[O:3]=[CH2:4] (loss of formaldehyde): broken C2-O3, C4-H5; formed C1-H5; ΔE +10.5 ± 0.6 kcal/mol

C=C(N)[CH:1](OC)[CH2:2][Cl:3] → C=C(N)[C:1](OC)=[CH2:2].[ClH:3] (loss of hydrogen chloride): broken C1-H4, C2-Cl3; formed Cl3-H4; ΔE +13.4 ± 0.6 kcal/mol

COC(CCl)C(=[CH2:1])[NH2:2] → COC(CCl)C([CH3:1])=[NH:2] ([1,3] hydrogen shift): broken N2-H3; formed C1-H3; ΔE -1.9 ± 0.6 kcal/mol

COC(CCl)C(=[CH2:1])[NH2:2] → COC(CCl)C(=[CH-:1])[NH3+:2] ([1,3] hydrogen shift): broken C1-H3; formed N2-H3; ΔE +70.2 ± 0.6 kcal/mol

C=[C:1]=CC(Cl)=[O:2].OC(F)(S)[CH:4]=[CH2:3] → C=[C:1]1C=C(Cl)[O:2][C@@H:4]([C@@](O)(F)S)[CH2:3]1 ([4+2] cycloaddition): formed C1-C3, O2-C4; ΔE -36.6 ± 0.8 kcal/mol

C=C[C:4](OC)=[CH2:3].O=C(OCS)[O:1][CH3:2] → C=C[C:4](OC)([O:1]C(=O)OCS)[CH2:3][CH3:2] (two become one): broken O1-C2; formed O1-C4, C2-C3; ΔE -19.3 ± 0.9 kcal/mol

COC(C=[CH2:4])=[CH2:3].CO[C:1](OCS)=[O:2] → COC1=C[CH2:4][C:1](OC)(OCS)[O:2][CH2:3]1 ([4+2] cycloaddition): formed C1-C4, O2-C3; ΔE -0.5 ± 0.9 kcal/mol

C=C[C:3](OC)=[CH2:2].COC(=O)O[CH2:1]S → C=C[C@@:3](OC)([C@@H:1](S)OC(=O)OC)[CH3:2] (addition): broken C1-H4; formed C1-C3, H4-C2; ΔE -16.9 ± 0.9 kcal/mol

C=[CH:4]C(OC)=[CH2:3].CO[C:1](OCS)=[O:2] → C=[C:4]=C(OC)[CH2:3][O:2][CH:1](OC)OCS (addition): broken C4-H5; formed C1-H5, O2-C3; ΔE +37.6 ± 0.9 kcal/mol

COC(=O)OCC[C:1]#[CH:2].[N+](#[CH:3])[O-:4] → COC(=O)OCC[c:1]1[cH:2][cH:3]n[o:4]1 ([3+2] cycloaddition): formed C1-O4, C2-C3; ΔE -81.1 ± 0.8 kcal/mol

COC(=O)OCC[C:1]#[CH:2].[N+](#[CH:3])[O-:4] → COC(=O)OCC[c:1]1[cH:2][o:4]n[cH:3]1 ([3+2] cycloaddition): formed C1-C3, C2-O4; ΔE -78.4 ± 0.8 kcal/mol

C#CCCOC(=[O:1])[O:2][CH3:3].[N+](#[CH:4])[O-:5] → C#CCCOC([O:1]/[CH:4]=N\[O:5][CH3:3])=[O:2] (two become one): broken O2-C3; formed O1-C4, C3-O5; ΔE -23.8 ± 0.8 kcal/mol

C=C1C[CH:1]([CH2:2]C)[S:3]1 → C=C(C/[CH:1]=[CH:2]/C)[SH:3] (rearrangement): broken C1-S3, C2-H4; formed S3-H4; ΔE +3.3 ± 0.5 kcal/mol

C[CH2:3][CH:2]1CC(=[CH2:1])[S:4]1 → C/[CH:3]=[CH:2]/CC([CH3:1])=[S:4] (rearrangement): broken C2-S4, C3-H5; formed C1-H5; ΔE -0.2 ± 0.5 kcal/mol

C=[C:1]1[CH2:2][CH:3](CC)[S:4]1 → C=[C:1]=[S:4].CC[CH:3]=[CH2:2] (retro-[2+2] cycloaddition): broken C1-C2, C3-S4; ΔE +30.6 ± 0.5 kcal/mol

CCC1C[C:2](=[CH2:1])[S:3]1 → CCC(C[C:2]#[CH:1])[SH:3] (rearrangement): broken C1-H4, C2-S3; formed S3-H4; ΔE +17.8 ± 0.5 kcal/mol

C=[C:1]1C[CH:2](CC)[S:3]1 → C=[CH:1]C[C:2](CC)=[S:3] (rearrangement): broken C1-S3, C2-H4; formed C1-H4; ΔE +2.7 ± 0.5 kcal/mol

C#CC[O:1][C:2](=O)OC.C[NH:3]C → C#CC[OH:1].CO[C:2](=O)[N:3](C)C (exchange): broken O1-C2, N3-H4; formed O1-H4, C2-N3; ΔE -6.5 ± 0.8 kcal/mol

C#CCO[C:1](=O)[O:2]C.C[NH:3]C → C#CCO[C:1](=O)[N:3](C)C.C[OH:2] (exchange): broken C1-O2, N3-H4; formed C1-N3, O2-H4; ΔE -5.0 ± 0.8 kcal/mol

C#CCO[C:1](OC)=[O:2].CN[CH3:3] → C#CCO[C:1](OC)([OH:2])[CH2:3]NC (addition): broken C3-H4; formed C1-C3, O2-H4; ΔE +1.6 ± 0.8 kcal/mol

C#CC[O:1][C:2](=O)OC.CN[CH3:3] → C#CC[OH:1].CN[CH2:3][C:2](=O)OC (exchange): broken O1-C2, C3-H4; formed O1-H4, C2-C3; ΔE +2.7 ± 0.8 kcal/mol